Calculated reaction energies (gas phase, electronic energies; products apart; closed-shell steps only; ±0.6 kcal/mol)

reactant: CCC(Cl)OC(=[CH2:1])[O:2][CH2:3][CH3:4]
product: CCC(Cl)OC([CH3:1])=[O:2].[CH2:3]=[CH2:4]
bonds: broken O2-C3, C4-H5; formed C1-H5
reaction energy: -7 kcal/mol

reactant: C=C(OCC)O[CH:1]([Cl:2])[CH2:3]C
product: C=C(OCC)O/[CH:1]=[CH:3]\C.[ClH:2]
bonds: broken C1-Cl2, C3-H4; formed Cl2-H4
reaction energy: 21 kcal/mol

reactant: CCOC(=[CH2:1])[O:2][CH:3](Cl)[CH2:4]C
product: C/[CH:4]=[CH:3]\Cl.CCOC([CH3:1])=[O:2]
bonds: broken O2-C3, C4-H5; formed C1-H5
reaction energy: -9 kcal/mol

reactant: C=C(OCC)O[CH:1]([Cl:2])[CH2:3]C
product: C=C(OCC)O/[CH:1]=[CH:3]/C.[ClH:2]
bonds: broken C1-Cl2, C3-H4; formed Cl2-H4
reaction energy: 22 kcal/mol

reactant: C=C(OCC)[O:1][CH:2](Cl)[CH2:3]C
product: C/[CH:3]=[CH:2]\Cl.C=C(OCC)[OH:1]
bonds: broken O1-C2, C3-H4; formed O1-H4
reaction energy: 17 kcal/mol

reactant: CC1=C[O+:2]2[BH2-][C:1]12F
product: CC1=[C:1](F)[BH2-][O+:2]=C1
bonds: broken C1-O2
reaction energy: -51 kcal/mol

reactant: CC1=[CH:4][O+:3]2[BH2-:1][C:2]12F
product: CC1=[CH:4][C:2]1(F)[O:3][BH2:1]
bonds: broken B1-C2, O3-C4; formed C2-C4
reaction energy: -25 kcal/mol

reactant: C1C(=[CH2:1])/C1=[CH:2]/O[SiH3:3]
product: C1C([CH3:1])=C1[CH:2]1O[SiH2:3]1
bonds: broken Si3-H4; formed C1-H4, C2-Si3
reaction energy: 15 kcal/mol

reactant: C[B:1]1CC[C@@H:2]([F:3])[C@H:4]1F
product: C[B:1](CC/[CH:2]=[CH:4]/F)[F:3]
bonds: broken B1-C4, C2-F3; formed B1-F3
reaction energy: -30 kcal/mol

reactant: C[B:1]1CC[C@@H:2](F)[C@H:3]1[F:4]
product: C[B:1](CC[C:2](F)=[CH2:3])[F:4]
bonds: broken B1-C3, C2-H5, C3-F4; formed B1-F4, C3-H5
reaction energy: -34 kcal/mol

reactant: C[B:1]1[C@H](F)[C@H](F)[CH2:3][CH2:2]1
product: C[BH:1][C@H](F)[C@H](F)[CH:3]=[CH2:2]
bonds: broken B1-C2, C3-H4; formed B1-H4
reaction energy: 26 kcal/mol

reactant: C[B:1]1[CH2:2]C[C@@H](F)[C@H:3]1F
product: C/[B:1]=[C:3](\F)C(F)C[CH3:2]
bonds: broken B1-C2, C3-H4; formed C2-H4
reaction energy: 45 kcal/mol

reactant: CB1C[CH2:1][C@@H:2]([F:3])[C@H]1F
product: CB1C[CH:1]=[CH:2]C1F.[FH:3]
bonds: broken C1-H4, C2-F3; formed F3-H4
reaction energy: 14 kcal/mol